Computed reactions and their energies (gas phase, no zero-point energy; products apart; closed-shell steps only; from a machine-learned potential, ±2 kJ/mol)

[O-]/C(OO)=[CH:1]/CB(O)[OH:2] → O=C(OO)[CH2:1]C[B-](O)=[O:2] ([1,4] hydrogen shift): broken O2–H3; formed C1–H3; ΔE = -18 kJ/mol

* * *

CO/C(C)=C/[CH:1]1[CH2:2][CH2:3]1 → CO/C(C)=C/[CH:1]=[CH:3]/[CH3:2] (rearrangement): broken C1–C2, C3–H4; formed C2–H4; ΔE = -51 kJ/mol

CO/C(=C/[CH:2]1C[CH2:3]1)[CH3:1] → COC(/C=[CH:2]/C[CH3:3])=[CH2:1] (rearrangement): broken C1–H4, C2–C3; formed C3–H4; ΔE = -41 kJ/mol

CO/C(C)=[CH:1]/[CH:2]1C[CH2:3]1 → COC(C)=[C:1]=[CH:2]C[CH3:3] (rearrangement): broken C1–H4, C2–C3; formed C3–H4; ΔE = 23 kJ/mol

C[O:3]/[C:1](=C/C1CC1)[CH3:2] → C(C1CC1)=[C:1]=[CH2:2].C[OH:3] (loss of methanol): broken C1–O3, C2–H4; formed O3–H4; ΔE = 142 kJ/mol

* * *

C=C(C)/[CH:1]=C\C=C/[SH:2] → C=C(C)[CH2:1]/C=C\C=[S:2] ([1,5] hydrogen shift): broken S2–H3; formed C1–H3; ΔE = 3 kJ/mol

CC(/C=C\C=[CH:1]/S)=[CH2:2] → CC1=CC=C[CH:1](S)[CH2:2]1 (ring closure (ring of 6)): formed C1–C2; ΔE = -81 kJ/mol

CC(/C=[CH:1]\C=C/[SH:2])=[CH2:3] → CC1=C[CH2:1]C=C[S:2][CH2:3]1 (rearrangement): broken S2–H4; formed C1–H4, S2–C3; ΔE = -51 kJ/mol

CC(/C=C\[CH:1]=C/S)=[CH2:2] → CC(=CC=[C:1]=CS)[CH3:2] ([1,5] hydrogen shift): broken C1–H3; formed C2–H3; ΔE = 51 kJ/mol